Isomers by computed energy, kcal/mol (electronic energies, gas phase; best shapes found; from a machine-learned potential, ±0.6 kcal/mol)

C=C(C)N(CC=O)SC < C=COC/C(C)=N/SC < C=COC/C(C)=N\SC < C=C(C)N(/C=C/O)SC
0.0, 3.9, 4.2, 8.9

---

CC1=CCON=C1Cl < CC1=C(Cl)NOC=C1 < CC1=C(Cl)N2OC2C1 < C=C/C(C)=C(/Cl)N=O
0.0, 9.0, 10.9, 18.5